Loss of hydrogen fluoride, calculated (gas phase, electronic energies; products apart; closed-shell steps only; ±0.6 kcal/mol)

(barrier, reaction energy; kcal/mol)
- C=C(S)[C@@H]1C[C@H]1CF → C=C(S)C1CC1=C.F: 72, 23
- CO/C(=C\N)[C@@H](N)[C@H](C)F → C=CC(N)/C(=C/N)OC.F: 60, 19
- C=NC1(C(F)CC)C[SiH2]C1 → C=NC1(/C=C/C)C[SiH2]C1.F: 60, 15
- O[C@@H]1CBSC[C@H]1F → F.OC1=CCSBC1: 68, 11
- CC[C@@](N)(CN)[C@H](O)F → CCC(N)(C=O)CN.F: 48, 14
- NC(=S)CC(F)F → F.NC(=S)/C=C/F: 66, 20
- N[C@@H](F)C[C@]1(F)CO1 → F.N=CCC1(F)CO1: 48, 17
- C=C(C(F)NS)N(C)C → C=C(/C=N\S)N(C)C.F: 48, 11
- CN/C(F)=C(/C)OC → CN=C=C(C)OC.F: 54, 20
- C=CC(F)COC → C=C=CCOC.F: 74, 24